Lowest calculated barriers found (gas phase, no zero-point energy; reactants and products apart; ±0.04 eV)

C=COC(=O)Cl.CNCC(C)S
* C=COC(=O)SC(C)CNC.Cl, barrier 1.32 eV; ΔE = -0.35 eV
* C=COC=O.C=NCC(C)S.Cl, barrier 1.92 eV; ΔE = 0.76 eV
* CNC[C@@H](C)S[C@H](C)OC(=O)Cl, barrier 2.87 eV; ΔE = -1.13 eV